Calculated reaction energies (gas phase, no zero-point energy; reactants and products apart; closed-shell steps only)

# O=[N+]([O-])C1C=CCCC1

| product | reaction energy (kcal/mol) |
|---|---|
| O=NOC1C=CCCC1 | 1.6 ± 0.6 |
| C1=CCCC=C1.O=NO | 17.6 ± 0.6 |
| [O-]/[N+](O)=C1/C=CCCC1 | 5.4 ± 0.6 |

* * *

# C=C(C)C(C)=N.C=NSC#CC

| product | reaction energy (kcal/mol) |
|---|---|
| C=N[S+]=C=C(C)C/C(C)=C(/C)[NH-] | 21.8 ± 2.2 |
| C=NSC1=C(C)NC(C)=C(C)C1 | -54.1 ± 0.8 |
| C=C(C)C(=C)NCNSC#CC | -10.6 ± 0.8 |

* * *

# O=C(O)CC1C=CCCC1

| product | reaction energy (kcal/mol) |
|---|---|
| O=C1C[C@@H]2CCCC[C@@H]2O1 | -8.8 ± 0.4 |
| O=C1C[C@@H]2CCC[C@@H](C2)O1 | -6.2 ± 0.4 |
| C=CCCC/C=C/C(=O)O | 20.9 ± 0.4 |
| CC1C=CCCC1.O=C=O | -4.7 ± 0.4 |
| O.O=C=CC1C=CCCC1 | 37.8 ± 0.4 |
| CC/C=C\C=C\CC(=O)O | 17.9 ± 0.4 |

* * *

# C=COC/C=N/C

| product | reaction energy (kcal/mol) |
|---|---|
| C=CN(C)CC=O | -8.5 ± 0.5 |
| C/C=[O+]\[CH-]/C=N/C | 35.1 ± 0.6 |
| C=C=O.C=CNC | 6.7 ± 0.5 |
| C=C=NC.CC=O | 10.7 ± 0.5 |
| C=CO/C=C/NC | 6.0 ± 0.5 |

* * *

# C=C(/C=C(Cl)/C(S)=C/O)CC

| product | reaction energy (kcal/mol) |
|---|---|
| C=C(CC)[C@@H]1C(Cl)=C(S)[C@H]1O | 8.0 ± 0.8 |
| CC/C(C)=C/C1(Cl)S/C1=C\O | 12.3 ± 0.8 |

* * *

# O=C=C1CCCSC1

| product | reaction energy (kcal/mol) |
|---|---|
| C=C(C=O)CCC=S | 14.2 ± 0.6 |
| O=CC1=CCCSC1 | -6.2 ± 0.6 |
| O=C1[C@H]2CCSC[C@@H]12 | 20.9 ± 0.6 |
| O=C[C@@]12CSC[C@@H]1C2 | 1.8 ± 0.6 |
| C=CCC(=C=O)CS | 20.0 ± 0.6 |